Calculated relative energies of isomers, kJ/mol (gas phase, no zero-point energy; best shapes found; machine-learned potential, ±3 kJ/mol)

isomer,energy
C[C@@H](OC=O)[C@H](Cl)C=O,0
C[C@H]1O[C@@H](O)C(=O)[C@H]1Cl,23
C[C@@H](O)[C@H](Cl)C(=O)C=O,45
CC(=O)C(Cl)/C(O)=C\O,60
C[C@H]1O[C@H]2O[C@@]2(O)[C@H]1Cl,94